Retro-[2+2] cycloaddition, calculated (gas phase, no zero-point energy; products apart; closed-shell steps only)

barrier, reaction energy in eV
- C[C@@H]1CO[C@H]1BN → C=CC.NBC=O: 3.07 ± 0.02, 0.43 ± 0.02
- C[C@@H]1C[C@H](C(=O)F)O1 → C=CC(=O)F.CC=O: 2.59 ± 0.09, 0.18 ± 0.02
- C[C@@H]1CO[C@H]1BN → C/C=C/BN.C=O: 2.62 ± 0.09, 0.37 ± 0.02
- CC[C@@H]1C[C@@H](N)[Si@@H]1N → C=CN.CC/C=[SiH]/N: 2.82 ± 0.02, 1.90 ± 0.02
- CC1(C(=O)Cl)OCS1 → C=O.CC(=S)C(=O)Cl: 1.71 ± 0.02, 0.61 ± 0.03
- C=C(C)C1=N[C@@H](O)[C@@H]1C(C)C → C=C(C)C#N.CC(C)/C=C/O: 3.08 ± 0.03, 0.23 ± 0.03